Addition, calculated barrier and reaction energy (gas phase, electronic energies; relative to separate molecules; closed-shell steps only)

barrier, reaction energy in kJ/mol
BC.C/C=C/NC(C)=O | CBC(CC)NC(C)=O | -2 ± 3 | -125 ± 3
C=C(C)C.C=[O+][O-] | C=C(C)CCOO | 96 ± 1 | -211 ± 1
C=C/C=C\C=O.O | C=CC(O)/C=C\O | 122 ± 2 | -10 ± 1
C#CCC(=C)C.O=CO | C=C(C)CC(=C)OC=O | 131 ± 2 | -114 ± 2
C#CC/C=C/C=C.C=CO | C=C/C=C/C/C=C/CC=O | 136 ± 2 | -183 ± 2
C=C/C=C\Cl.Cl | ClC/C=C\CCl | 158 ± 2 | -54 ± 2
C=C(C)c1ccncc1.Cl | C/C(CCl)=C1\C=CN=CC1 | 168 ± 3 | 56 ± 3
C=CC=C.c1c[nH]cn1 | C/C=C\Cc1cnc[nH]1 | 171 ± 3 | -101 ± 3
C/C=C/C(=O)OC.NN | COC(=O)CC(C)NN | 173 ± 3 | -84 ± 3
C#[N+][O-].C=C/C=C/C1CC1 | C=C/C(=C/C1CC1)ON=C | 205 ± 3 | -95 ± 3
C/C=C/COC.c1cc[nH]c1 | CC[C@@H](COC)[C@H]1C=CN=C1 | 211 ± 3 | -24 ± 3
C=C/C=C/[SiH3].CCO | C=CC(C[SiH3])OCC | 212 ± 2 | -57 ± 2
C=C/C=C/c1ccc(C(F)(F)F)cc1.[SiH4] | FC(F)(F)c1ccc(C/C=C/C[SiH3])cc1 | 231 ± 4 | -105 ± 4
C=C/C=C/C1CCC1.CO | C=CC(CC1CCC1)OC | 231 ± 2 | -48 ± 2
C=C/C=C/[SiH3].c1c[nH]cn1 | C/C=C/C([SiH3])n1ccnc1 | 276 ± 3 | -64 ± 3